Calculated reactions, lowest barriers found (electronic energies, gas phase; reactants and products apart; closed-shell steps only)

reaction, reaction energy, barrier (kJ/mol)
C/C=C(/C)[C@H](C)[C@@H](C)Cl>>C/C=C(C)\C(C)=C\C.Cl,71 ± 3,223 ± 3
C/C=C(/C)[C@H](C)[C@@H](C)Cl>>C=CC(C)/C(C)=C\C.Cl,89 ± 3,233 ± 3
C/C=C(/C)[C@H](C)[C@@H](C)Cl>>C=C/C(C)=C/C.CCCl,89 ± 3,308 ± 3
C/C=C(/C)[C@H](C)[C@@H](C)Cl>>CC[C@@]1(C)C[C@@H](Cl)[C@H]1C,14 ± 3,433 ± 3
CC1=C=C(SN)C=C1>>CC1=CC2[NH2+]SC2=[C-]1,132 ± 9,151 ± 9
CC1=C=C(SN)C=C1>>C=C1C=CC(SN)=C1,-269 ± 9,168 ± 9
CC1=C=C(SN)C=C1>>CC1=C=CC=C1SN,0 ± 9,268 ± 9
C=CCC(Br)C=C>>C=CCC/C=C/Br,10 ± 2,157 ± 2
C=CCC(Br)C=C>>Br.C=C/C=C/C=C,51 ± 2,201 ± 2
C=CCC(Br)C=C>>Br[C@H]1C[C@H]2CC[C@H]21,30 ± 2,226 ± 9
C=CCC(Br)C=C>>Br.C=C=CCC=C,135 ± 2,255 ± 10
C=CCC(Br)C=C>>BrC1=CCCCC1,-96 ± 2,288 ± 2
C=CCC(Br)C=C>>BrC1C=CCCC1,-100 ± 2,296 ± 2
C=CCC(Br)C=C>>C[C@H]1CC=C[C@H]1Br,-86 ± 2,297 ± 3
C=CCC(Br)C=C>>C=C=CBr.C=CC,160 ± 2,309 ± 2
BrC1=CC1Br.COC(O)F>>COC(F)OC/C(Br)=C/Br,-170 ± 3,170 ± 3
BrC1=CC1Br.COC(O)F>>C[C@@]1(Br)[C@@H](Br)[C@H]1O[C@H](O)F,-196 ± 3,282 ± 3
CCC1=C(C#COC)C1>>C/C=C1\CC1=C=COC,-45 ± 2,197 ± 2
CCC1=C(C#COC)C1>>COC=C=C1CC12CC2,-17 ± 2,267 ± 8
CCC1=C(C#COC)C1>>CCC1=CC1=C=COC,-13 ± 2,311 ± 2
CCC1=C(C#COC)C1>>C=C1CC1=C=C(C)OC,-54 ± 2,345 ± 2
C#C/C=[O+]\C(C)(C)C>>C#C/C=[O+]\CC(C)C,28 ± 1,124 ± 1
C#C/C=[O+]\C(C)(C)C>>C=C1C=[O+]C(C)(C)C1,-195 ± 1,276 ± 8
C=C(C)OC(=O)C=O>>C=C1CC(O)C(=O)O1,-64 ± 1,166 ± 1
C=C(C)OC(=O)C=O>>CC1CC(=O)C(=O)O1,-92 ± 1,228 ± 1
C=C(C)OC(=O)C=O>>C=C=C.O=CC(=O)O,113 ± 1,249 ± 1
C=C(C)OC(=O)C=O>>C=C(C)O[C]O.[C-]#[O+],171 ± 1,268 ± 1
C=C(C)OC(=O)C=O>>C=C1COCC(=O)O1,-5 ± 1,279 ± 1
COC(O)CF.O=C1SSC1=O>>COC(CF)OC(=O)C(=O)SS,-68 ± 4,122 ± 4
COC(O)CF.O=C1SSC1=O>>CO[C@H](O)[C@@H](F)C(=O)C(=O)SS,-37 ± 4,276 ± 4
COC(O)CF.O=C1SSC1=O>>COC(O)CSSC(=O)C(=O)F,-88 ± 4,278 ± 4
C=CC/C([O-])=C\C(=O)Cc1ccccc1>>C=CCC(=O)[C@H]1C(=O)CC2=C[CH-]C=C[C@H]21,179 ± 3,202 ± 3
CCB(C)C(CC)N=C=O>>CCB(N=C=O)C(C)CC,-122 ± 3,140 ± 3
CCB(C)C(CC)N=C=O>>CCB1C(CC)N1C(C)=O,17 ± 3,209 ± 3
CCB(C)C(CC)N=C=O>>C/C=C/B(C)CC.N#CO,157 ± 3,233 ± 3
CCB(C)C(CC)N=C=O>>C=C.CCB(C)/C=N/C=O,194 ± 3,285 ± 3
CCB(C)C(CC)N=C=O>>CC[C@H]1N=C(O)[C@H](C)B1C,1 ± 3,335 ± 3
CCB(C)C(CC)N=C=O>>CCB(C)C1CCC(=O)N1,-48 ± 3,372 ± 3
CC(C)(C)N1C=NOC1>>C1=NCON1.C=C(C)C,106 ± 3,236 ± 3
CC(C)(C)N1C=NOC1>>CC(C)(C)N1[C]NOC1,99 ± 3,249 ± 3
CC(C)(C)N1C=NOC1>>C1=NOCN1.C=C(C)C,87 ± 3,296 ± 3
CC(C)(C)N1C=NOC1>>CC(C)(C)[N+]1=CON[CH-]1,220 ± 3,299 ± 3
CC(C)(C)N1C=NOC1>>CC(C)CN1C=NOC1,8 ± 3,414 ± 9
C1C[C@@H]2NO[C@H]12.C=C(CF)N=N>>N/N=C(/CF)CN1O[C@@H]2CC[C@@H]21,-127 ± 4,114 ± 4
C1C[C@@H]2NO[C@H]12.C=C(CF)N=N>>N/N=C(/CF)C[C@H]1C[C@@H]2NO[C@H]12,-128 ± 4,244 ± 4
C1C[C@@H]2NO[C@H]12.C=C(CF)N=N>>N/N=C(/CF)C[C@H]1C[C@H]2ON[C@@H]12,-146 ± 4,248 ± 4